Calculated reaction energies (electronic energies, gas phase; relative to the pair in contact; products in contact; from a machine-learned potential, ±0.6 kcal/mol)

**CC(=N)P(C)C.[N-]=[N+]=[N-]**
→ C=C(N)P(C)C.[N-]=[N+]=[N-]: reaction energy -0.4 kcal/mol  (hydrogen shift, carried by another molecule)
→ CP(C)C1(C)[N-]N=NN1: reaction energy 16.8 kcal/mol  ([3+2] cycloaddition)
→ C/P=C(/C)[NH-].CN=[N+]=[N-]: reaction energy 31.2 kcal/mol  (substitution at carbon)
→ C/P=C(\C)[NH-].CN=[N+]=[N-]: reaction energy 32.4 kcal/mol  (substitution at carbon)
→ C/C(=N/[NH-])P(C)C.N#N: reaction energy -8.5 kcal/mol